Computed reactions and their energies (gas phase, electronic energies; reactants and products apart; closed-shell steps only; machine-learned potential)

S=C1CNC(S)[SiH2]C1
1. S=C1C[NH2+]C([S-])[SiH2]C1; ΔE = 17.0 ± 0.6 kcal/mol
2. S.S=C1CN=C[SiH2]C1; ΔE = 17.5 ± 0.6 kcal/mol
3. S[C@H]1[SiH2]C[C@@]2(S)CN12; ΔE = 20.5 ± 0.6 kcal/mol
4. S[C@]12CN[C@H]([SiH2]C1)S2; ΔE = -7.7 ± 0.6 kcal/mol

* * *

OC1(F)CS1.S=C1CC12CO2
1. F[C@]1(O[C@@]2(S)C[C@]23CO3)CS1; ΔE = -20.2 ± 0.8 kcal/mol

* * *

C=CC=C.FC(F)C1CO1
1. C/C=C\CC(F)(F)C1CO1; ΔE = -27.8 ± 0.7 kcal/mol
2. C/C=C\CC1(C(F)F)CO1; ΔE = -25.1 ± 0.7 kcal/mol
3. C=C[C@H]1CC[C@@H](C(F)F)O1; ΔE = -46.3 ± 0.7 kcal/mol

* * *

C#CCC1CO1.C#[N+][O-]
1. c1nocc1CC1CO1; ΔE = -78.8 ± 0.6 kcal/mol
2. C#CCC1CON=CO1; ΔE = -52.0 ± 0.6 kcal/mol

* * *

O=C(O)C1CO1.O=[O+][O-]
1. O=C(O)[C@H]1O[C@@H]1OOO; ΔE = -47.6 ± 0.4 kcal/mol

* * *

C[SiH2]CC#CN(N)C(F)S
1. C[SiH2]C[C@H]1[C]N(N)[C@@H](F)S1; ΔE = -9.3 ± 0.7 kcal/mol
2. C[SiH2]CC=C=NN.FC=S; ΔE = 7.6 ± 0.7 kcal/mol
3. C[SiH2]CC#CN(N)C=S.F; ΔE = -1.0 ± 0.7 kcal/mol
4. C[SiH2]CC#CNN.FC=S; ΔE = 20.2 ± 0.7 kcal/mol

* * *

COC(C)(N)C(C)(C)F
1. CC(=N)C(C)(C)F.CO; ΔE = 14.5 ± 0.6 kcal/mol
2. C=C(N)C(C)(C)F.CO; ΔE = 17.9 ± 0.6 kcal/mol
3. C=C(C)C(C)(N)OC.F; ΔE = 16.8 ± 0.6 kcal/mol
4. CC(=O)C(C)(C)F.CN; ΔE = 6.4 ± 0.6 kcal/mol
5. C.COC(=N)C(C)(C)F; ΔE = 10.3 ± 0.6 kcal/mol
6. CC(C)F.COC(C)=N; ΔE = 9.1 ± 0.6 kcal/mol

* * *

N#CC1CO1.c1cc[nH]c1
1. C1=C[C@H]2N[C@@H]1N=C2[C@@H]1CO1; ΔE = 18.2 ± 0.7 kcal/mol
2. C1=C[C@H]2N[C@@H]1N=C2[C@H]1CO1; ΔE = 20.8 ± 0.7 kcal/mol
3. N=C([C@H]1C=CN=C1)[C@H]1CO1; ΔE = 4.6 ± 0.7 kcal/mol
4. N=C([C@H]1C=CN=C1)[C@@H]1CO1; ΔE = 4.8 ± 0.7 kcal/mol
5. N#CC(O)Cn1cccc1; ΔE = -34.9 ± 0.7 kcal/mol
6. N#C[C@H](O)C[C@H]1C=CC=N1; ΔE = -28.1 ± 0.7 kcal/mol
7. N=C(C1CO1)n1cccc1; ΔE = -10.9 ± 0.7 kcal/mol
8. C1=C[C@H](/N=C/[C@H]2CO2)C=N1; ΔE = 15.7 ± 0.7 kcal/mol

* * *

NCC1CC=C1F
1. C=C/C(F)=C/CN; ΔE = -9.9 ± 0.5 kcal/mol
2. C=C/C(F)=C\CN; ΔE = -8.7 ± 0.5 kcal/mol
3. C=N.FC1=CCC1; ΔE = 23.0 ± 0.5 kcal/mol
4. C=C1CC=C1F.N; ΔE = 14.0 ± 0.5 kcal/mol
5. F[C@]12CC[C@H]1CN2; ΔE = 0.1 ± 0.5 kcal/mol

* * *

C[C@H]1[C@@H](CO)[C@@]1(C)C#CF
1. C=CC(CO)C(C)=C=CF; ΔE = -18.4 ± 0.7 kcal/mol
2. CC(=C=CF)C(C)/C=C\O; ΔE = -22.8 ± 0.7 kcal/mol

* * *

C1=CCC=C1.ClCC1CO1
1. ClC[C@]1([C@H]2C=CCC2)CO1; ΔE = -23.1 ± 0.7 kcal/mol
2. ClC[C@H]1O[C@@H]1[C@@H]1C=CCC1; ΔE = -23.4 ± 0.7 kcal/mol
3. ClC[C@]1([C@@H]2C=CCC2)CO1; ΔE = -22.5 ± 0.7 kcal/mol
4. Cl[C@H]([C@H]1C=CCC1)[C@H]1CO1; ΔE = -20.6 ± 0.7 kcal/mol
5. ClC[C@H]1O[C@H]1[C@@H]1C=CCC1; ΔE = -22.5 ± 0.7 kcal/mol
6. Cl[C@@H]([C@H]1C=CCC1)[C@@H]1CO1; ΔE = -20.4 ± 0.7 kcal/mol
7. OC(CCl)CC1C=CC=C1; ΔE = -36.1 ± 0.7 kcal/mol
8. ClC[C@H]1O[C@H]1[C@H]1C=CCC1; ΔE = -22.5 ± 0.7 kcal/mol
9. ClC[C@H]1CO[C@H]2C=C[C@@H]1C2; ΔE = -37.0 ± 0.7 kcal/mol
10. ClC[C@H]1OC[C@@H]2C=C[C@H]1C2; ΔE = -36.1 ± 0.7 kcal/mol
11. ClCC1(C2CC=CC2)CO1; ΔE = -22.5 ± 0.7 kcal/mol

* * *

CO[C@H]1NCO[C@@H]1C
1. C=N[C@H](OC)[C@@H](C)O; ΔE = 8.9 ± 0.6 kcal/mol
2. CC1=CNCO1.CO; ΔE = 20.2 ± 0.6 kcal/mol
3. CO/C=C(\C)OCN; ΔE = 17.3 ± 0.6 kcal/mol
4. CCOC/N=C\OC; ΔE = 12.1 ± 0.6 kcal/mol